Loss of acetylene: 9 computed examples (electronic energies, gas phase; products apart; closed-shell steps only)

barrier, reaction energy in eV
C=CO/C=N/C>>C#C.CNC=O  2.27 ± 0.02  0.75 ± 0.02
C=CS/C(C)=C(\C)C(C)O>>C#C.CC(=S)[C@@H](C)[C@H](C)O  2.58 ± 0.03  1.40 ± 0.03
C=CC(N)(F)C(=S)Br>>C#C.N/C(F)=C(\S)Br  2.70 ± 0.02  1.80 ± 0.02
C=CCC(=C)NCN>>C#C.C=C(C)NCN  3.03 ± 0.03  1.66 ± 0.02
C=CCC(N)=C=C=S>>C#C.C=C(N)C=C=S  3.13 ± 0.02  1.68 ± 0.02
C#C[C@@H](O)[C@H](C)P>>C#C.CC(P)C=O  3.26 ± 0.02  0.59 ± 0.02
C=CCC1=C(F)C(Cl)CC1>>C#C.C=C1CC[C@@H](Cl)[C@@H]1F  3.28 ± 0.03  1.82 ± 0.03
C=COC1CC=C(N)S1>>C#C.NC1=CCC(O)S1  3.74 ± 0.03  1.44 ± 0.03
C=CC(C)(C)CC(C)C>>C#C.CC(C)CC(C)C  4.78 ± 0.09  1.61 ± 0.02